Computed activation energies (electronic energies, gas phase; relative to the pair in contact; ±0.8 kcal/mol)

From C=[N+]([O-])[O-].O=C(CCCl)OO

| product | barrier (kcal/mol) | kind |
|---|---|---|
| C=[N+]([O-])O.[O-]/C(=C/CCl)OO | 14.6 | hydrogen transfer between molecules |
| C[N+](=O)[O-].O=C(C[CH-]Cl)OO | 34.0 | hydrogen transfer between molecules |

From C=[N+]([O-])[O-].CC#CC(C)=C=O

| product | barrier (kcal/mol) | kind |
|---|---|---|
| CC1=C([O-])C/1=C(\C)C[N+](=O)[O-] | 15.6 |  |
| C=[N+]([O-])OC.CC#CC#C[O-] | 40.3 | substitution at carbon |
| CC[N+](=O)[O-].[C-]#CC(C)=C=O | 55.8 | substitution at carbon |